[1,6] hydrogen shift: 4 computed examples (gas phase, electronic energies; closed-shell steps only; from a machine-learned potential)

reaction energy, barrier in kcal/mol
- C#CO/C=C\CC → C=[C-]/[O+]=C\C=C\C: +40.9 ± 2.0, 45.8 ± 0.3
- C[C@@H](S)C[C@@](F)(Cl)C#N → C[C@@H]([S-])C[C@@](F)(Cl)C#[NH+]: +63.6 ± 2.1, 68.8 ± 2.1
- C=C/C(C)=C(\CCl)SC → C=[S+][C-](CCl)/C(C)=C/C: +28.0 ± 0.6, 87.5 ± 0.6
- CSCC(C)(C)C(=O)C=O → C=[S+]CC(C)(C)/C(O)=C/[O-]: +43.2 ± 0.7, 49.2 ± 0.7